Calculated reactions (electronic energies, gas phase; ±0.02 eV)

From NC1=C(O)C(Cl)=C(F)NS1

| product | barrier (eV) | kind |
|---|---|---|
| N=C(F)/C(Cl)=C(/O)C(N)=S | 0.68 | ring opening |
| NC1SN=C(F)C(Cl)=C1O | 1.90 | [1,5] hydrogen shift |
| F.N#C/C(Cl)=C(/O)C(N)=S | 3.16 | loss of hydrogen fluoride |

---

From OCCc1ccon1

| product | barrier (eV) | kind |
|---|---|---|
| C=C1C=CON1.C=O | 2.18 | loss of formaldehyde |
| C=Cc1ccon1.O | 2.86 | loss of water |
| C1=CC2(CCO2)NO1 | 2.90 |  |
| O=C/C=C1\NC1CO | 3.12 |  |
| C1CC2=NOCC2O1 | 4.01 |  |
| C=O.Cc1ccon1 | 4.10 | loss of formaldehyde |
| CC(O)c1ccon1 | 4.58 |  |